Isomers, calculated energies in kJ/mol (electronic energies, gas phase; best shapes found; from a machine-learned potential, ±2 kJ/mol)

isomer,energy
CC1CN=C(N)C1,0
CC1CNC(=N)C1,6
CC1C=C(N)NC1,54
CC1C=C([NH-])[NH2+]C1,203
C=[NH+][C-](N)/C=C/C,230

isomer,energy
C=C1OCC(C)(C)C1N,0
C=CC(N)C(C)(C)C=O,26
C=C(C)CO/C(C)=C/N,88